Computed activation energies (gas phase, no zero-point energy; relative to separate molecules; closed-shell steps only)

product, barrier (kJ/mol)

Reactions of CC[C@@H](C)[C@@H](C)[C@@](C)(N)F
CC[C@@H](C)[C@@H](C)C(C)=N.F	161 ± 3
C=C(F)[C@H](C)[C@H](C)CC.N	333 ± 3
CCC(C)/C(C)=C(\C)F.N	333 ± 3
CC(=N)F.CCC(C)CC	439 ± 3
C=C(N)F.CCC(C)CC	490 ± 3
Reactions of CC1=C(C)C(Cl)C(=O)N1
CC1=CC(=O)N=C1C.Cl	134 ± 3
CC1=C(C)C(Cl)C(O)=N1	229 ± 3
CC1=[NH+]C([O-])=C(Cl)C1C	232 ± 3
CC(=N)/C(C)=C\Cl.[C-]#[O+]	289 ± 3
CC1=NC(=O)[C@@H](Cl)[C@@H]1C	337 ± 3
Reactions of C#CC1(S)NCO1
C#CC(=S)NCO	149 ± 2
C#CC(=N)S.C=O	157 ± 2
SC1=C=COCN1	246 ± 2
Reactions of CC[C@@]1(C)[C@H](C)OCN1C
C=CC(C)(CC)N(C)CO	282 ± 3
C/C=C(/C)C(C)OCNC	293 ± 3
Reactions of CC(F)C(=O)Br.CONCCO
CON(CCO)[C@@](O)(Br)[C@@H](C)F	137 ± 4
Reactions of S=CC1=C=NCN1
C1=C2NCN=C2S1	24 ± 9
C=[NH+]/C(C#N)=C/[S-]	57 ± 9
Reactions of C=C=C1CC=C1N[SiH3]
C=C=C=C(C=C)N[SiH3]	150 ± 2
CC#CCC=C=N[SiH3]	192 ± 2
CC1=C2CC=C2N[SiH2]1	286 ± 2
C=CC1=C(N[SiH3])C=C1	330 ± 2
C=C=C1CC/C1=N\[SiH3]	338 ± 2
C=C=CCC=C=N[SiH3]	376 ± 2
Reactions of NC(O)(S)/C=C/S
NC(=O)/C=C/S.S	94 ± 2
N=C(O)/C=C/S.S	157 ± 2
N/C(O)=C\C=S.S	163 ± 2
N[C@@]1(O)S[C@@H]1CS	245 ± 2
Reactions of C=CC(=O)P(CCN)C(=C)C
C/C(CCC=C=O)=P\CCN	144 ± 4
C=C1CC(C)C(=O)P1CCN	186 ± 3
C=C1CCCC(=O)P1CCN	382 ± 3
C=CC(=O)P(C)C(=C)C.C=N	438 ± 3
Reactions of C=CC#CC#CN=S
C=CC#CC(=S)C#N	200 ± 9
[S-][N+]#CC1=C=C=CC1	247 ± 9
S=NC1=C=C=C=CC1	274 ± 9
Reactions of C#CN(C)C#C.C=C1C=CC1F
C#CN(C)C1=CCC2=C[C@@H]1[C@@H]2F	129 ± 4
C#CN(C)C1=C[C@@H]2C=C(C1)[C@H]2F	132 ± 4
Reactions of C=C(Br)C(C)=C=CCC(C)S
CC1=C(Br)C/C1=C/CC(C)S	150 ± 3
C=C/C=C(/C)C(=C)Br.CC=S	158 ± 4
CC1=C(/C=C\[C@@H](C)S)[C@@]1(C)Br	256 ± 3
C/C(Br)=C(\C)C#CCC(C)S	325 ± 3
C=C(Br)C(C)=C=CC.CC=S	336 ± 3